[R]C=CC#N with vinyl alcohol (addition): computed barriers against R (gas phase, electronic energies; relative to separate molecules; lowest routes found; ±0.6 kcal/mol)

R = difluoromethyl: C=CO.N#C/C=C\C(F)F → N#CCC(CC=O)C(F)F

| R | barrier (kcal/mol) | reaction energy (kcal/mol) |
|---|---|---|
| carbamoyl | 24 | -37 |
| H | 25 | -35 |
| difluoromethyl | 25 | -36 |
| chloromethyl | 27 | -34 |
| allyl | 27 | -32 |
| methyl | 27 | -32 |
| mercapto | 30 | -27 |